Computed barriers and reaction energies (electronic energies, gas phase; reactants and products apart; closed-shell steps only; machine-learned potential)

reactant: C1C[C@@H]2[C@H]1C[C@:2]2([NH2:1])[F:3]
product: C1C[C@@H]2[C@H]1C[C:2]2=[NH:1].[FH:3]
bonds: broken N1–H4, C2–F3; formed F3–H4
reaction energy: 17.1 ± 0.6 kcal/mol
barrier: 43.8 ± 0.6 kcal/mol

reactant: F[C@:2]1([NH2:1])[C@@H]2CC[C@@H]2[CH2:3]1
product: F[C:2]([C@@H]1CC[C@@H]1[CH3:3])=[NH:1]
bonds: broken N1–H4, C2–C3; formed C3–H4
reaction energy: -10.3 ± 0.6 kcal/mol
barrier: 67.1 ± 2.1 kcal/mol

reactant: F[C@:2]1([NH2:1])[C@@H]2CC[C@@H]2[CH2:3]1
product: F[C:2]1=[CH:3][C@H]2CC[C@H]21.[NH3:1]
bonds: broken N1–C2, C3–H4; formed N1–H4
reaction energy: 28.5 ± 0.6 kcal/mol
barrier: 78.4 ± 0.6 kcal/mol

reactant: F[C@@]1([NH2:1])C[C@H]2CC[C@H:2]21
product: F[C@@]1([NH3+:1])C[C@H]2CC[C-:2]21
bonds: broken C2–H3; formed N1–H3
reaction energy: 83.0 ± 0.6 kcal/mol
barrier: 84.6 ± 0.6 kcal/mol

* * *

reactant: CNC(C)(C([CH3:3])=[S:4])/[C:2](C)=[CH:1]/C
product: CN[C@@]1(C)C(=[CH2:3])[S:4][C@:2]1(C)[CH2:1]C
bonds: broken C3–H5; formed C1–H5, C2–S4
reaction energy: -2.3 ± 0.8 kcal/mol
barrier: 59.1 ± 0.9 kcal/mol

reactant: CC(=S)C(C)(/[C:2](C)=[CH:1]/C)[NH:3]C
product: CC(=S)[C@@]1(C)[C@@:2](C)([CH2:1]C)[N:3]1C
bonds: broken N3–H4; formed C1–H4, C2–N3
reaction energy: 7.2 ± 0.8 kcal/mol
barrier: 75.4 ± 2.2 kcal/mol

* * *

reactant: CC1=N[C:1](C)([Cl:2])[CH2:3][B:4]1O
product: C/C(=N/[C:1](C)=[CH2:3])[B:4](O)[Cl:2]
bonds: broken C1–Cl2, C3–B4; formed Cl2–B4
reaction energy: -7.9 ± 0.6 kcal/mol
barrier: 22.1 ± 0.6 kcal/mol

reactant: CC1=[N:1][C:2]([CH3:3])([Cl:4])C[B:5]1O
product: CC1=[NH+:1][C:2](=[CH2:3])C[B-:5]1(O)[Cl:4]
bonds: broken C2–Cl4, C3–H6; formed N1–H6, Cl4–B5
reaction energy: -6.6 ± 0.6 kcal/mol
barrier: 65.2 ± 0.6 kcal/mol

reactant: CC1(Cl)N=[C:1](C)[B:3](O)[CH2:2]1
product: CC(Cl)(/N=[CH:1]/C)/[CH:2]=[B:3]/O
bonds: broken C1–B3, C2–H4; formed C1–H4
reaction energy: 46.4 ± 0.6 kcal/mol
barrier: 69.4 ± 0.6 kcal/mol

reactant: CC1=[N:1]C(C)(Cl)CB1[OH:2]
product: CC1=[NH+:1]C(C)(Cl)CB1[O-:2]
bonds: broken O2–H3; formed N1–H3
reaction energy: 19.5 ± 0.6 kcal/mol
barrier: 93.7 ± 0.6 kcal/mol

* * *

reactant: C=N[CH:3]=C=[C:4]=O.C[C:2](CCF)=[CH2:1]
product: C=N[C:3]#C[C:4](=O)[CH2:1][CH:2](C)CCF
bonds: broken C3–H5; formed C1–C4, C2–H5
reaction energy: -22.4 ± 0.9 kcal/mol
barrier: 28.8 ± 0.8 kcal/mol

reactant: C=C(C)C[CH2:1]F.O=C=[C:3]=CN=[CH2:2]
product: C=C(C)C[CH:1](F)[CH2:2]/N=C\[CH:3]=C=O
bonds: broken C1–H4; formed C1–C2, H4–C3
reaction energy: -41.8 ± 0.8 kcal/mol
barrier: 36.4 ± 0.9 kcal/mol

reactant: CC(=[CH2:1])[CH2:2]CF.O=C=C=C[N:4]=[CH2:3]
product: C/C([CH2:1][N:4](C=C=C=O)[CH3:3])=[CH:2]/CF
bonds: broken C2–H5; formed C1–N4, H5–C3
reaction energy: -29.2 ± 0.9 kcal/mol
barrier: 40.3 ± 0.8 kcal/mol

* * *

reactant: CC(O)(O)[PH2:1].PC(/C=[CH:3]/S)=[CH2:2]
product: CC(O)(O)[PH:1][CH:3](S)/C=C(/P)[CH3:2]
bonds: broken P1–H4; formed P1–C3, H4–C2
reaction energy: -23.2 ± 0.8 kcal/mol
barrier: 30.8 ± 0.8 kcal/mol

reactant: CC(O)(P)[OH:1].PC(/C=[CH:3]/S)=[CH2:2]
product: C[C@@](O)(P)[O:1][C@H:3](S)/C=C(/P)[CH3:2]
bonds: broken O1–H4; formed O1–C3, H4–C2
reaction energy: -10.2 ± 0.8 kcal/mol
barrier: 41.6 ± 0.8 kcal/mol

reactant: CC(O)(P)[OH:1].P[C:3](/C=C/S)=[CH2:2]
product: C[C@@](O)(P)[O:1][C@:3](P)(/C=C/S)[CH3:2]
bonds: broken O1–H4; formed O1–C3, H4–C2
reaction energy: -5.7 ± 0.8 kcal/mol
barrier: 51.1 ± 0.8 kcal/mol

reactant: OC(O)(P)[CH3:1].PC(/C=[CH:3]/S)=[CH2:2]
product: OC(O)(P)[CH2:1][CH2:2]/C(P)=C\[CH2:3]S
bonds: broken C1–H4; formed C1–C2, H4–C3
reaction energy: -19.4 ± 0.8 kcal/mol
barrier: 59.4 ± 0.8 kcal/mol

* * *

reactant: CC[CH:3]1C(=[CH2:1])[O:2]1
product: CC[CH:3]1C(=[O:2])[CH2:1]1
bonds: broken O2–C3; formed C1–C3
reaction energy: -6.7 ± 0.2 kcal/mol
barrier: 30.3 ± 2.0 kcal/mol

reactant: C=C1[O:1][CH:2]1[CH2:3]C
product: C=C([OH:1])/[CH:2]=[CH:3]/C
bonds: broken O1–C2, C3–H4; formed O1–H4
reaction energy: -24.4 ± 0.2 kcal/mol
barrier: 51.2 ± 0.2 kcal/mol

reactant: C=[C:1]1[O:2][CH:3]1CC
product: C=[CH:1][C:3](CC)=[O:2]
bonds: broken C1–O2, C3–H4; formed C1–H4
reaction energy: -31.5 ± 0.2 kcal/mol
barrier: 62.8 ± 2.0 kcal/mol

reactant: CCC1[C:2](=[CH2:1])[O:3]1
product: CCC([C:2]#[CH:1])[OH:3]
bonds: broken C1–H4, C2–O3; formed O3–H4
reaction energy: -1.8 ± 0.2 kcal/mol
barrier: 76.2 ± 0.2 kcal/mol